Computed reactions, easiest found (gas phase, electronic energies; machine-learned potential)

Start: CC1=N[C@]2(CO2)[C@@H](C)O1
* CC1=N[C@@H](C=O)[C@@H](C)O1, activation energy 1.98 ± 0.09 eV; reaction energy -0.69 ± 0.03 eV
* C=C/C(CO)=N\C(C)=O, activation energy 2.51 ± 0.03 eV; reaction energy -0.19 ± 0.03 eV
* CC1=NCC(=O)C(C)O1, activation energy 2.94 ± 0.09 eV; reaction energy -0.73 ± 0.03 eV
* C=CC1(/N=C(/C)O)CO1, activation energy 3.04 ± 0.03 eV; reaction energy 0.51 ± 0.03 eV
* C=C1N=C(CO)C(C)O1, activation energy 3.25 ± 0.03 eV; reaction energy -0.18 ± 0.03 eV
* C=C1N[C@]2(CO2)[C@@H](C)O1, activation energy 3.33 ± 0.03 eV; reaction energy 0.64 ± 0.03 eV
* C=CC1(NC(C)=O)CO1, activation energy 3.53 ± 0.03 eV; reaction energy 0.22 ± 0.03 eV